Calculated start, saddle point and product (electronic energies, gas phase; from a machine-learned potential, ±0.7 kcal/mol)

CCC1(F)ONC=C1S → CCC(=O)C(F)(S)C=N

17
reactant, positions in Å
C 1.758 1.103 0.350
C 1.338 0.273 -0.852
C 0.115 -0.571 -0.582
F -0.176 -1.264 -1.762
O 0.389 -1.490 0.431
N -0.772 -1.654 1.262
C -1.642 -0.616 0.872
C -1.142 0.112 -0.127
S -1.730 1.546 -0.930
H 1.978 0.462 1.201
H 2.648 1.683 0.115
H 0.972 1.799 0.644
H 2.133 -0.406 -1.159
H 1.108 0.907 -1.709
H -1.150 -2.568 1.023
H -2.566 -0.494 1.415
H -3.028 1.340 -0.686

17
transition state, 36.3 kcal/mol above the reactant
C 1.817 1.210 0.258
C 1.332 0.299 -0.857
C 0.253 -0.663 -0.382
F -0.140 -1.430 -1.548
O 0.633 -1.439 0.597
N -1.464 -1.950 1.280
C -1.837 -0.748 0.895
C -1.119 -0.008 -0.045
S -1.615 1.415 -0.823
H 2.258 0.627 1.062
H 2.563 1.907 -0.120
H 1.000 1.798 0.680
H 2.143 -0.319 -1.240
H 0.934 0.867 -1.701
H -0.990 -2.461 0.538
H -2.608 -0.252 1.475
H -2.927 1.308 -0.564

17
product, -27.9 kcal/mol relative to the reactant
C 2.581 0.941 0.085
C 1.319 0.394 -0.555
C 0.134 0.474 0.367
F -1.049 -0.491 -1.471
O 0.173 0.921 1.487
N -1.931 -2.415 0.214
C -1.620 -1.279 0.675
C -1.200 -0.084 -0.159
S -2.431 1.233 -0.049
H 2.822 0.398 0.995
H 3.420 0.856 -0.603
H 2.458 1.989 0.352
H 1.433 -0.649 -0.861
H 1.059 0.931 -1.470
H -1.845 -2.422 -0.803
H -1.647 -1.087 1.743
H -3.442 0.448 -0.441

Bond lengths, start to saddle to product (Å; atoms in order): C3–F4 1.40, 1.45, 2.39; O5–N6 1.44, 2.26, 4.14; F4–C8 2.35, 2.29, 1.38


CC(CCO)OS(C)(=O)=O.[Cl-] → CC(CCO)OS(=O)[O-].CCl (substitution at carbon)

23
reactant, positions in Å
C -1.774 1.543 0.508
C -1.131 0.258 0.039
O 0.296 0.349 0.286
S 0.819 -0.522 1.520
C 2.472 0.027 1.534
O 0.726 -1.904 1.153
O 0.110 -0.103 2.691
C -1.309 0.001 -1.443
C -0.695 -1.312 -1.897
O -0.945 -1.563 -3.277
H -1.583 1.685 1.569
H -2.852 1.509 0.342
H -1.360 2.387 -0.043
H -1.524 -0.589 0.606
H 2.990 -0.501 2.330
H 2.510 1.093 1.729
H 2.945 -0.198 0.586
H -0.869 0.825 -2.009
H -2.384 -0.007 -1.656
H -1.061 -2.135 -1.278
H 0.385 -1.282 -1.786
H -1.891 -1.660 -3.389
Cl 5.404 1.095 1.632

23
transition state, 27.2 kcal/mol above the reactant
C -1.815 1.551 0.485
C -1.145 0.271 0.026
O 0.264 0.371 0.273
S 0.802 -0.569 1.549
C 3.008 0.166 1.592
O 0.573 -1.944 1.115
O -0.020 -0.158 2.684
C -1.346 -0.000 -1.453
C -0.724 -1.309 -1.900
O -0.976 -1.574 -3.283
H -1.626 1.696 1.546
H -2.893 1.504 0.315
H -1.411 2.401 -0.067
H -1.540 -0.573 0.600
H 3.199 -0.482 2.424
H 2.648 1.162 1.760
H 3.137 -0.198 0.591
H -0.923 0.822 -2.036
H -2.423 -0.025 -1.655
H -1.083 -2.132 -1.276
H 0.355 -1.272 -1.787
H -1.926 -1.608 -3.396
Cl 5.142 0.897 1.639

23
product, 6.8 kcal/mol relative to the reactant
C -0.968 1.373 0.031
C -0.662 -0.088 -0.246
O 0.691 -0.361 0.086
S 0.869 -1.377 1.498
C 2.046 1.764 2.408
O 0.080 -2.564 1.133
O 0.193 -0.576 2.537
C -0.891 -0.450 -1.707
C -0.630 -1.914 -1.994
O -0.895 -2.244 -3.366
H -0.807 1.578 1.088
H -2.002 1.615 -0.224
H -0.306 2.011 -0.558
H -1.312 -0.715 0.375
H 2.464 0.995 3.042
H 1.070 2.056 2.769
H 1.987 1.425 1.382
H -0.246 0.165 -2.340
H -1.931 -0.210 -1.966
H -1.215 -2.545 -1.322
H 0.415 -2.147 -1.821
H -1.805 -2.000 -3.539
Cl 3.128 3.203 2.482

Bond lengths, start to saddle to product (Å; atoms in order): S4–C5 1.74, 2.33, 3.48; C5–Cl23 3.12, 2.26, 1.80


COC(C=N)OCCl → CO/C=C/N.O=CCl

16
reactant, positions in Å
C -2.047 0.222 -1.146
O -1.598 0.135 0.201
C -0.255 -0.137 0.298
C 0.058 -0.438 1.733
N 0.949 -1.300 2.010
O 0.473 1.037 -0.087
C 1.741 0.772 -0.560
Cl 1.708 0.142 -2.255
H -1.538 1.029 -1.672
H -1.868 -0.720 -1.667
H -3.112 0.421 -1.104
H 0.050 -0.967 -0.348
H -0.496 0.153 2.464
H 1.082 -1.368 3.017
H 2.262 0.016 0.024
H 2.287 1.706 -0.596

16
transition state, 47.0 kcal/mol above the reactant
C -2.335 0.273 -1.069
O -1.803 0.138 0.250
C -0.598 -0.410 0.290
C 0.087 -0.505 1.497
N 1.333 -0.979 1.394
O 0.561 1.091 -0.324
C 1.789 0.788 -0.344
Cl 2.385 -0.119 -1.806
H -1.708 0.944 -1.651
H -2.392 -0.702 -1.553
H -3.330 0.688 -0.955
H -0.289 -1.025 -0.547
H -0.284 0.032 2.361
H 1.847 -0.846 2.261
H 1.907 -0.204 0.567
H 2.527 1.535 -0.058

16
product, 6.8 kcal/mol relative to the reactant
C -2.369 0.325 -0.544
O -1.835 -0.305 0.607
C -0.533 -0.692 0.435
C 0.345 -0.596 1.436
N 1.633 -1.153 1.429
O 0.737 2.187 -1.669
C 1.406 1.386 -1.118
Cl 2.205 0.050 -1.974
H -1.846 1.259 -0.760
H -2.297 -0.332 -1.415
H -3.414 0.530 -0.336
H -0.290 -1.150 -0.521
H 0.038 -0.138 2.366
H 2.315 -0.597 1.918
H 1.970 -1.406 0.513
H 1.632 1.334 -0.052

Bond lengths, start to saddle to product (Å; atoms in order): C3–O6 1.43, 1.99, 3.78; C7–H15 1.09, 1.35, 3.28; N5–H15 2.72, 1.27, 1.01